Easiest reactions found, calculated (electronic energies, gas phase; products apart; ±0.5 kcal/mol)

Reactions of CC1=C(CCl)C1
1. C=C1CC1=C.Cl; barrier 46 kcal/mol, ΔE = 16 kcal/mol
2. C=C1C=C1C.Cl; barrier 52 kcal/mol, ΔE = 20 kcal/mol
3. C=C1C/C1=C\Cl.[H][H]; barrier 69 kcal/mol, ΔE = 34 kcal/mol
4. CC1=CC/1=C/Cl.[H][H]; barrier 77 kcal/mol, ΔE = 39 kcal/mol